Calculated barriers (gas phase, no zero-point energy; relative to separate molecules; machine-learned potential)

**CC1=C(O)C2NN12**
* CC1=N[C@@H]2N[C@]12O, barrier 37 ± 2 kJ/mol
* Cc1n[nH]cc1O, barrier 147 ± 9 kJ/mol
* CC(=C=O)N1CN1, barrier 314 ± 2 kJ/mol


**C[BH2-]O/C=[S+]\C**
* CBOCSC, barrier 60 ± 2 kJ/mol
* BOC(C)SC, barrier 130 ± 2 kJ/mol
* C.CBOC=S, barrier 229 ± 2 kJ/mol


**NC1=C(N)C(O)CN1**
* Nc1cc[nH]c1N.O, barrier 203 ± 2 kJ/mol
* NC1=CCN=C1N.O, barrier 218 ± 3 kJ/mol
* [NH-]C1=C(N)C(O)C[NH2+]1, barrier 255 ± 2 kJ/mol
* NC1=[NH+][CH-][C@@H](O)[C@H]1N, barrier 262 ± 2 kJ/mol
* NC1=C([NH3+])[N-]CC1O, barrier 282 ± 2 kJ/mol
* N[C@@H]1N2C[C@@H](O)[C@@]12N, barrier 321 ± 2 kJ/mol
* C/C(O)=C(/N)C(=N)N, barrier 326 ± 2 kJ/mol


**C=C(C)C1(O)CCCO1**
* C=C(C)C(=O)CCCO, barrier 170 ± 2 kJ/mol
* CC(C)=C(O)CCC=O, barrier 225 ± 2 kJ/mol
* C=C(C)C1=CCCO1.O, barrier 255 ± 2 kJ/mol
* C=C(C)C(=O)OCCC, barrier 325 ± 2 kJ/mol
* C=C(C)/C(O)=C\CCO, barrier 329 ± 2 kJ/mol
* C=CCC(O)(O)C(=C)C, barrier 352 ± 2 kJ/mol


**BrOC1=NCC1.CC#CCNP**
* CC(=C=CNP)C1(OBr)CCN1, barrier 136 ± 4 kJ/mol
* C=C=C(CNP)C1(OBr)CCN1, barrier 141 ± 4 kJ/mol


**O=C=C(Cl)SN(O)CCl**
* [O-]/C(O)=C(Cl)/[S+]=N/CCl, barrier 146 ± 3 kJ/mol
* O=C/C(Cl)=[S+]\N([O-])CCl, barrier 182 ± 3 kJ/mol
* O/N=C\Cl.O=CC(=S)Cl, barrier 189 ± 3 kJ/mol
* O=CC(=S)Cl.O=NCCl, barrier 190 ± 3 kJ/mol


**CC(O)C(O)(O)CC#CF**
* C=C=CF.CC(O)C(=O)O, barrier 177 ± 3 kJ/mol
* CC(O)C(=O)CC#CF.O, barrier 210 ± 3 kJ/mol
* C=CC(O)(O)CC#CF.O, barrier 303 ± 3 kJ/mol
* CC#CF.CC(O)C(=O)O, barrier 330 ± 3 kJ/mol


**C=C[SiH2]C.C=NC(O)(O)Cl**
* C/[SiH]=C/CCNC(O)(O)Cl, barrier 166 ± 3 kJ/mol